Retro-[2+2] cycloaddition: 13 computed examples (gas phase, no zero-point energy; products apart; closed-shell steps only)

(barrier, reaction energy; eV)
C[C@H]1CC(=N)[C@@]12[SiH2][C@@H]2C>>C=CC.CC1[SiH2]C1=C=N  2.86 ± 0.03  1.40 ± 0.03
CN[C@@]1(N(C)S)C[C@H](N)C1>>C=C(NC)N(C)S.C=CN  3.58 ± 0.03  0.57 ± 0.03
CC1(SNS)CCO1>>C=C(C)SNS.C=O  2.29 ± 0.03  0.52 ± 0.02
NPC1CCC1=O>>C=C=O.C=CPN  2.42 ± 0.02  1.25 ± 0.02
CO[C@]1(PO)CO[C@@H]1C>>C/C=C(\OC)PO.C=O  2.72 ± 0.09  0.41 ± 0.03
C[Si]1(C(N)=O)CCN1>>C=N.C=[Si](C)C(N)=O  3.08 ± 0.03  2.75 ± 0.02
CN1OCC1C(=C=O)C#N>>C/N=C/C(=C=O)C#N.C=O  1.61 ± 0.09  -1.09 ± 0.03
CC1(SNS)CCO1>>C=C.CC(=O)SNS  2.69 ± 0.02  -0.14 ± 0.02
C[Si]1(C(N)=O)CCN1>>C=C.C[Si](=N)C(N)=O  2.21 ± 0.02  1.83 ± 0.02
NC1(CS)CCS1>>C=C.NC(=S)CS  2.70 ± 0.02  0.62 ± 0.02
CO[C@]1(PO)CO[C@@H]1C>>C=C(OC)PO.CC=O  2.79 ± 0.03  -0.03 ± 0.03
C[C@H]1O[C@H](CO)N1O>>C/C=N/O.O=CCO  2.09 ± 0.03  -0.23 ± 0.02
NNC1CBO1>>B=O.C=CNN  0.70 ± 0.02  0.20 ± 0.02